Hydrogen shift, calculated reaction energy and barrier (gas phase, no zero-point energy; closed-shell steps only)

reaction energy, barrier in kJ/mol
N[C@@]1(F)C[C@@H]2C=C1OC2 → N[C@@]1(F)C[C@H]2[CH-][O+]=C1C2: -58 ± 9, 123 ± 9
CC1=C(O)N=NCN1 → CC1=[NH+][CH-]N=NC1O: 53 ± 2, 134 ± 2
C[C@@H]1NP2C(=N)N[C@H]12 → C[C@@H]1[NH2+]P2C(=N)[N-][C@H]12: 151 ± 2, 214 ± 3
CC1=COCC(C)N1C → CC1=[N+](C)[C-](C)COC1: 152 ± 3, 221 ± 3
CN1O[C@@H](Br)S[C@](C)(Br)[SiH2]1 → C[NH+]1O[C-](Br)SC(C)(Br)[SiH2]1: 229 ± 3, 235 ± 3
CB1CNN1 → C[BH-]1CN=[NH+]1: 92 ± 2, 287 ± 1
C1=COC/C(=C2/CO2)N1 → C1=C[OH+]C/C(=C2/CO2)[N-]1: 246 ± 3, 297 ± 3
CCC1=C(O)NC(F)C1 → CCC1C[C-](F)[NH+]=C1O: 184 ± 3, 302 ± 3
CC1(O)CCNC1(C)C → CC1(O)[CH-]C[NH2+]C1(C)C: 263 ± 3, 303 ± 3
C[C@@H]1NC=C2NC[C@]21Cl → C[C@@H]1N[C-]=C2[NH2+]C[C@]21Cl: 229 ± 3, 317 ± 3
C=C1CNCCN1SC → C=C1[CH-]NCC[NH+]1SC: 284 ± 3, 347 ± 3
O=C1N[C@@]2(F)C[C@H]2C(Cl)=C1F → O=C1[NH2+][C@@]2(F)[CH-][C@H]2C(Cl)=C1F: 334 ± 3, 361 ± 3